[R]CC#N with 2-methoxybutadiene (addition): computed barriers for 8 substituents R (gas phase, no zero-point energy; relative to separate molecules; closed-shell steps only; lowest routes found; machine-learned potential, ±3 kJ/mol)

R = difluoromethyl: C=CC(=C)OC.N#CCC(F)F → C=CC(CN=C=CC(F)F)OC

barrier, kJ/mol
C=CC(=C)OC.N#CCC(=O)O → C=CC(CN=C=CC(=O)O)OC: 218
C=CC(=C)OC.C=CCC#N → C=CC=C=NCC(C=C)OC: 229
C=CC(=C)OC.CC#CCC#N → C=CC(CN=C=CC#CC)OC: 231
C=CC(=C)OC.N#CCS → C=CC(CN=C=CS)OC: 235
C=CC(=C)OC.N#CCC(F)F → C=CC(CN=C=CC(F)F)OC: 242
C=CC(=C)OC.CCCC#N → C=CC(CN=C=CCC)OC: 252
C=CC(=C)OC.N#CCF → C=CC(CN=C=CF)OC: 252
C=CC(=C)OC.CC#N → C=C=NCC(C=C)OC: 256